Computed reactant, transition state and product (gas phase, electronic energies; ±2 kJ/mol)

COC(C)(N)CCF → CC(=N)CCF.CO (loss of methanol)

20
reactant, positions in Å
C -0.42 -1.87 -0.76
O -0.61 -0.49 -0.97
C 0.32 0.40 -0.32
C 1.75 0.02 -0.65
N 0.07 1.72 -0.82
C 0.09 0.38 1.20
C -1.35 0.48 1.63
F -1.87 1.75 1.35
H 0.46 -2.25 -1.30
H -0.30 -2.12 0.30
H -1.30 -2.37 -1.14
H 1.89 0.04 -1.73
H 2.01 -0.96 -0.27
H 2.43 0.75 -0.20
H -0.85 2.04 -0.55
H 0.12 1.71 -1.83
H 0.66 1.20 1.64
H 0.49 -0.55 1.61
H -1.97 -0.24 1.09
H -1.45 0.33 2.70

20
transition state, 215 kJ/mol above the reactant
C -0.50 -2.09 -1.57
O -0.62 -0.81 -1.03
C 0.55 0.72 0.09
C 1.83 0.09 -0.33
N -0.12 1.42 -0.79
C 0.22 0.75 1.55
C -1.26 0.79 1.82
F -1.76 2.06 1.52
H 0.52 -2.30 -1.93
H -0.76 -2.86 -0.84
H -1.18 -2.22 -2.43
H 1.88 0.01 -1.41
H 1.95 -0.90 0.11
H 2.66 0.72 0.02
H -0.94 1.88 -0.41
H -0.38 0.59 -1.49
H 0.71 1.61 2.02
H 0.64 -0.15 2.02
H -1.78 0.07 1.19
H -1.48 0.60 2.87

20
product, +38 kJ/mol relative to the reactant
C -0.85 -2.54 -1.76
O -0.90 -1.47 -0.83
C 0.70 0.99 0.09
C 2.06 0.43 -0.22
N -0.05 1.38 -0.86
C 0.33 0.99 1.56
C -1.14 1.13 1.85
F -1.58 2.41 1.52
H 0.17 -2.70 -2.13
H -1.17 -3.43 -1.24
H -1.51 -2.36 -2.61
H 2.29 0.59 -1.27
H 2.07 -0.64 -0.00
H 2.82 0.90 0.40
H -0.93 1.74 -0.51
H -0.62 -0.66 -1.26
H 0.88 1.79 2.07
H 0.68 0.05 2.00
H -1.73 0.42 1.27
H -1.34 0.98 2.91

Bond lengths, start to saddle to product (Å; atoms in order): O2–C3 1.44, 2.23, 3.07; N5–H16 1.01, 1.12, 2.15; O2–H16 2.47, 1.49, 0.96